Loss of carbon monoxide, calculated (gas phase, no zero-point energy; products apart; closed-shell steps only)

(barrier, reaction energy; kcal/mol)
N#CC(=O)BN>>N#CBN.[C-]#[O+]  26.1 ± 0.4  -14.8 ± 0.4
COCC1NCCCC1=O>>CCC/N=C/COC.[C-]#[O+]  89.8 ± 0.7  18.6 ± 0.7
C#CC(C=O)C(=O)CF>>C=C=CC(=O)CF.[C-]#[O+]  43.2 ± 0.6  -6.5 ± 0.6
NC=C=C(F)CC(=O)C1CO1>>C=C(F)/C(=C\N)CC=O.[C-]#[O+]  60.4 ± 0.8  -39.2 ± 0.8
C=CO[Si](C)(CC)C(=O)Br>>C=[Si](CC)OC(C)Br.[C-]#[O+]  62.7 ± 0.7  37.9 ± 0.7
NC1=C2CC(N=C1Br)O2>>NC1=C(Br)N=CC1.[C-]#[O+]  21.1 ± 0.6  -63.8 ± 0.6
N=C(CO)CC=O>>C=C(N)CO.[C-]#[O+]  43.8 ± 0.5  1.9 ± 0.5
[NH2+]=C(CCC(=O)O)O[B-](F)(F)F>>[C-]#[O+].[NH2+]=C(CCO)O[B-](F)(F)F  116.0 ± 0.8  30.6 ± 0.8
C/C=C/OC=O>>C/C=C/O.[C-]#[O+]  65.6 ± 0.2  8.9 ± 0.2
CCC(O)C(C)=C=C=O>>CCC1OC=C1C.[C-]#[O+]  69.4 ± 0.4  3.8 ± 0.4